Ring closure (ring of 4), calculated (gas phase, electronic energies; closed-shell steps only; machine-learned potential, ±0.5 kcal/mol)

barrier, reaction energy in kcal/mol
C=C(O)N=C=N | N=C1CC(O)=N1 | 31 | -1
C=NC(=C)C1=CC1 | C1=C(C2=NCC2)C1 | 39 | 3
C=C(C=O)C(=C)CO | O=CC1=C(CO)CC1 | 43 | 6
C/N=C/C1=COC1C | C[C@H]1O[C@H]2C1=CN2C | 54 | 42
NC1CC(=C=O)C=CO1 | N[C@H]1CC2=C[C@H](O1)C2=O | 68 | 60
C=C1C=COC(C)=C1C | CC1=C(C)C2=CC(C2)O1 | 92 | 74